Computed reactions and their energies (gas phase, electronic energies; products apart; from a machine-learned potential, ±0.7 kcal/mol)

N#COC(N)F
* N=C=O.N=CF, ΔE -9.6 kcal/mol
* N#CO.N=CF, ΔE 15.1 kcal/mol
* N#CN.O=CF, ΔE -4.8 kcal/mol
* F.N#COC=N, ΔE 13.9 kcal/mol

C=C(C=O)OC1CNCO1
* C=NCC(O)OC(=C)C=O, ΔE 7.6 kcal/mol
* C1=COCN1.CC(=O)C=O, ΔE 16.6 kcal/mol
* O=CC(=O)CC1CNCO1, ΔE -7.8 kcal/mol
* C[C@]1(C=O)O[C@@H]2CN1CO2, ΔE -2.6 kcal/mol
* C#CC=O.OC1CNCO1, ΔE 37.1 kcal/mol
* C=C(C=O)O/C=C\NCO, ΔE 13.1 kcal/mol
* O=C[C@H]1CN2CO[C@H](C2)O1, ΔE -6.8 kcal/mol